Isomers, calculated energies in kcal/mol (gas phase, electronic energies; best shapes found; ±0.6 kcal/mol)

C=C1C(C)CNC1(C)C  0.0
CC1(C)NC[C@]2(C)C[C@H]12  3.0
C=C(C)C(=C)C(C)CN  12.5
C=NC(C)(C)C(=C)CC  16.4